Calculated reaction energies (gas phase, electronic energies; reactants and products apart; machine-learned potential, ±0.7 kcal/mol)

product, reaction energy (kcal/mol)

Reactions of C/C=C(\Cl)CN.CC(F)C=O
C/C(F)=C\O[C@@H](C)[C@H](Cl)CN	-7.1
C/C=C(\Cl)CNC=O.CCF	-15.0

Reactions of C/N=C(\C)NS.CS/C(C)=C\O
CN/C(C)=N\S.CS/C(C)=C\O	-1.0
CS[C@@H](C)[C@@H](O)C/N=C(\C)NS	-21.2

Reactions of NC#C[C@@]1(O)N[C@@]1(N)CO
NC#CC(=O)N[C-]([NH3+])CO	19.5
NC#CC(=O)C(N)(N)CO	-21.2
N=C=C=C(O)C(N)(N)CO	-18.6
N.NC#CC1(O)N=C1CO	24.8
N=C=C=C1NC1(N)CO.O	23.2
N=C(CO)C(N)(O)C#CN	-14.0
NC#CC1=NC1(N)CO.O	16.5
N=C=C[C@@]1(O)N[C@@]1(N)CO	-11.8

Reactions of CCC(C)OCCC(=O)NC
CCC(C)OCC/C(O)=N\C	15.9
C=CCC.CNC(=O)CCO	16.7
C/C=C/C.CNC(=O)CCO	14.3